Calculated relative energies of isomers, kcal/mol (gas phase, electronic energies; best shapes found; from a machine-learned potential, ±0.4 kcal/mol)

| isomer | energy |
|---|---|
| F[C@H]1C(=S)[C@@H]1Br | 0.0 |
| FS[C]/C=C/Br | 0.4 |
| FSC1=CC1Br | 14.4 |